Calculated reactions, lowest barriers found (electronic energies, gas phase; reactants and products apart; closed-shell steps only; machine-learned potential)

# C=C[C@H](C)[C@@H](NO)C(C)C

| product | barrier (eV) | reaction energy (eV) | kind |
|---|---|---|---|
| C/C=C/C.CC(C)/C=N/O | 1.89 ± 0.03 | 0.25 ± 0.03 |  |
| C=CC(C)C(=N)C(C)C.O | 2.70 ± 0.03 | -1.29 ± 0.03 | loss of water |
| C=CC=C.CC(C)C=N.O | 3.01 ± 0.09 | -0.25 ± 0.03 |  |
| C=C[C@H](C)[C@@H](O)NC(C)C | 3.55 ± 0.03 | -1.55 ± 0.03 |  |
| C=C.C=CC(NO)C(C)C | 3.56 ± 0.09 | 1.09 ± 0.03 | loss of ethylene |
| C[C@@H]1[C@@H](NO)[C@@H](C)C[C@H]1C | 3.96 ± 0.03 | -0.82 ± 0.03 |  |

* * *

# N/C(Br)=C(/O)Cl.OC1=CCSC1

| product | barrier (eV) | reaction energy (eV) | kind |
|---|---|---|---|
| N[C@](Br)(C(=O)Cl)[C@@]1(O)CCSC1 | 0.67 ± 0.04 | -1.80 ± 0.04 | addition |
| N[C@](Br)(C(=O)Cl)[C@@H]1CSC[C@H]1O | 1.16 ± 0.04 | -1.60 ± 0.04 | addition |
| N=C(Br)[C@](O)(Cl)[C@H]1CSC[C@@H]1O | 1.24 ± 0.04 | -1.14 ± 0.04 | addition |
| N/C(Br)=C(\Cl)OC1(O)CCSC1 | 1.28 ± 0.04 | -0.84 ± 0.04 | addition |
| N[C@H](Br)[C@](O)(Cl)[C@@H]1CSCC1=O | 1.34 ± 0.04 | -1.74 ± 0.04 | addition |
| N=C(Br)[C@](O)(Cl)[C@@H]1CSC[C@H]1O | 1.52 ± 0.04 | -1.44 ± 0.04 | addition |
| N[C@H](Br)[C@](O)(Cl)[C@]1(O)C=CSC1 | 1.65 ± 0.04 | -1.40 ± 0.04 | addition |
| O/C(Cl)=C(\Br)NC1(O)CCSC1 | 2.29 ± 0.04 | -0.89 ± 0.04 | addition |